Computed activation energies (gas phase, no zero-point energy; relative to separate molecules; closed-shell steps only)

C[C@@H](F)[C@]1(O)N[C@@H]1C
  C[CH-]/[NH+]=C(/O)C(C)F   barrier 1.88 ± 0.03 eV  (ring opening)
  C[C@@H](N)C(=O)[C@@H](C)F   barrier 1.88 ± 0.02 eV
  C[CH-]/[NH+]=C(\O)C(C)F   barrier 2.43 ± 0.03 eV  (ring opening)
  C=C[C@]1(O)N[C@@H]1C.F   barrier 2.51 ± 0.02 eV  (loss of hydrogen fluoride)
  C[C@@H](F)C1=N[C@@H]1C.O   barrier 2.83 ± 0.02 eV  (loss of water)
  C/C(F)=C(/O)C(C)N   barrier 2.99 ± 0.02 eV
  C/C(F)=C1\NC1C.O   barrier 3.78 ± 0.02 eV  (loss of water)
  CC1=C(C(C)F)N1.O   barrier 3.79 ± 0.02 eV  (loss of water)

CN[C@@]1(O)[C@H](C)[C@@H]1Cl
  C/C=C\C(=O)NC.Cl   barrier 1.30 ± 0.02 eV  (loss of hydrogen chloride)

C[C@@H]([C@H](C)CNP)[C@@H](O)Br
  Br.C[C@H](C=O)[C@H](C)CNP   barrier 1.06 ± 0.03 eV  (loss of hydrogen bromide)
  Br.C/C(=C\O)C(C)CNP   barrier 1.51 ± 0.03 eV  (loss of hydrogen bromide)
  C/C(=C/Br)C(C)CNP.O   barrier 3.33 ± 0.03 eV  (loss of water)

F[C@@H]1O[C@@H]1Cl.[O-]/C=C1\OC=[S+]1
  O=C[C@@]12O[C@@H](O[C@H](Cl)[C@@H]1F)S2   barrier 1.75 ± 0.04 eV
  O=CS/C(=C/O)[C@@]1(F)O[C@@H]1Cl   barrier 2.54 ± 0.04 eV

C=C(SC)C(Cl)=C=O
  CSC1=C(Cl)C(=O)C1   barrier 0.81 ± 0.02 eV  (ring closure (ring of 4))
  C=[S+]C(=C)/C(Cl)=C/[O-]   barrier 2.12 ± 0.09 eV  ([1,5] hydrogen shift)
  C=C1C(Cl)=C(O)[S+]1[CH2-]   barrier 2.50 ± 0.03 eV

C/N=C/C(C)=C\Cl
  CC1=CN(C)C1Cl   barrier 2.33 ± 0.02 eV  (ring closure (ring of 4))

CCC(OC)/C(C)=C/N
  C=O.CC/C=C(\C)CN   barrier 2.36 ± 0.03 eV  (loss of formaldehyde)
  C/C=C/C(C)=C/N.CO   barrier 2.89 ± 0.03 eV  (loss of methanol)
  CC[C@@H](OC)[C@H](C)C=N   barrier 3.09 ± 0.03 eV  ([1,3] hydrogen shift)
  CC[C@@H](OC)[C@@H](C)C=N   barrier 3.18 ± 0.03 eV  ([1,3] hydrogen shift)
  C.CCC(=O)/C(C)=C/N   barrier 3.92 ± 0.09 eV  (loss of methane)

O[SiH2]S.SCSC1=CC1
  SC[S+]=C1CC1.[O-][SiH2]S   barrier 1.15 ± 0.03 eV  (hydrogen transfer between molecules)
  SCSC1(O[SiH2]S)CC1   barrier 1.49 ± 0.03 eV  (addition)
  O[SiH](S)C1(SCS)CC1   barrier 1.56 ± 0.03 eV  (addition)
  O[SiH](S)SCSC1=CC1.[H][H]   barrier 1.84 ± 0.03 eV
  SCS[C@@H]1C[C@H]1O[SiH2]S   barrier 2.29 ± 0.03 eV  (addition)

CNC(=C=O)C(C)N
  C=[NH+]/C(=C/[O-])C(C)N   barrier 1.56 ± 0.02 eV  ([1,4] hydrogen shift)
  C=N.CC(N)C#CO   barrier 2.87 ± 0.03 eV
  C/N=C/C(C)N.[C-]#[O+]   barrier 3.04 ± 0.02 eV  (loss of carbon monoxide)

C=C1COC1=C(O)O
  CC1=C(C(=O)O)OC1   barrier 1.06 ± 0.01 eV  ([1,5] hydrogen shift)
  C=C1COC1=C=O.O   barrier 2.20 ± 0.02 eV  (loss of water)

CC(CO)CCBr
  Br.C=CC(C)CO   barrier 2.42 ± 0.02 eV  (loss of hydrogen bromide)
  CC1CC[OH+]C1.[Br-]   barrier 2.72 ± 0.02 eV  (loss of bromide)
  C=C(C)CCBr.O   barrier 3.13 ± 0.02 eV  (loss of water)
  C/C=C\CBr.CO   barrier 3.93 ± 0.09 eV  (loss of methanol)
  C=O.CCCCBr   barrier 3.97 ± 0.02 eV  (loss of formaldehyde)

C=CC[C@@H](NCC)[C@@H](O)S
  C=CCC(C=S)NCC.O   barrier 1.81 ± 0.03 eV  (loss of water)
  C=CCC(C=O)NCC.S   barrier 2.12 ± 0.03 eV  (loss of hydrogen sulfide)
  CCN[C@@H]1C[C@@H](C)O[C@H]1S   barrier 2.48 ± 0.03 eV
  C=CC/C(=C\O)NCC.S   barrier 2.89 ± 0.03 eV  (loss of hydrogen sulfide)
  C=CCCNCC.OC=S   barrier 3.20 ± 0.03 eV
  C=C.C=CC[C@@H](N)[C@@H](O)S   barrier 3.34 ± 0.03 eV  (loss of ethylene)
  C[C@H]1C[C@H]([C@@H](O)S)N[C@@H]1C   barrier 3.92 ± 0.03 eV
  CCN1CCC[C@@H]1[C@@H](O)S   barrier 4.12 ± 0.03 eV